Loss of ethane, calculated (gas phase, electronic energies; closed-shell steps only)

(barrier; kcal/mol)
C=C1CC/C(=N\C(O)CC)O1 | C=C1CC=C(/N=C\O)O1.CC | 82.2 ± 0.8
CCN=N | CC.N#N | 53.1 ± 2.0
CCC(=O)CC=O | CC.O=C=CC=O | 84.1 ± 0.3
CBCC(O)(CC)CCl | CBCC(=O)CCl.CC | 90.5 ± 0.6
CCC(C)(NCO)C(=O)[SiH2]C | C=C(NCO)C(=O)[SiH2]C.CC | 110.8 ± 0.8
CC[SiH](C)F | C=[SiH]F.CC | 91.3 ± 0.3